Loss of acetylene, calculated barrier and reaction energy (gas phase, electronic energies; products apart; closed-shell steps only; ±0.6 kcal/mol)

(barrier, reaction energy; kcal/mol)
- C=CC(C=O)(CC)N=C → C#C.CC/C(C=O)=N\C: 63.5, +32.0
- C=CC(C=O)(CC)N=C → C#C.CC/C(C=O)=N/C: 65.5, +36.8
- C=CC(S)(C(=C)C)C(=O)F → C#C.CC(C)=C(S)C(=O)F: 68.2, +32.9
- C=CCC#COC(C)CC → C#C.C=C=COC(C)CC: 68.6, +33.2
- C=C[C@@]1(C=O)OCO[C@@H]1C → C#C.CC1OCO/C1=C/O: 70.9, +49.8
- C#CC(O)/N=C/C → C#C.C/C=N/C=O: 73.9, +9.1
- C=CC/C=N/O → C#C.C=CNO: 76.3, +51.3
- C=CC(S)(C(=C)C)C(=O)F → C#C.C=C(C)/C(S)=C(/O)F: 77.4, +53.0
- C=CC/C(=N\O)N(C)C → C#C.C=C(NO)N(C)C: 80.3, +53.9
- C=CC/C(CC)=N\O → C#C.C=C(CC)NO: 82.2, +53.4